Computed reactant, transition state and product (gas phase, no zero-point energy; from a machine-learned potential, ±2 kJ/mol)

C#CC(C=C)OCC → C=C=CC=C.CC=O (loss of acetaldehyde)

Reactant (Å):
C 0.8 2.5 0.8
C 0.0 1.6 0.6
C -0.9 0.5 0.4
C -0.6 -0.7 1.3
C -1.5 -1.2 2.1
O -1.0 0.1 -1.0
C 0.1 0.1 -1.8
C 1.3 -0.8 -1.4
H 1.5 3.3 0.9
H -1.9 0.8 0.6
H 0.4 -1.1 1.2
H -1.2 -2.0 2.8
H -2.5 -0.8 2.2
H 0.5 1.2 -1.8
H -0.2 -0.1 -2.8
H 0.9 -1.8 -1.4
H 2.0 -0.8 -2.2
H 1.7 -0.5 -0.5

Transition state (Å), 173 kJ/mol above it:
C 0.8 2.1 -0.1
C -0.0 1.6 0.7
C -0.9 0.6 0.8
C -0.7 -0.5 1.7
C -1.7 -1.2 2.3
O -0.8 -0.2 -0.8
C 0.2 0.1 -1.6
C 1.4 -0.8 -1.7
H 1.6 2.8 -0.3
H -2.0 0.9 0.7
H 0.3 -0.8 1.9
H -1.5 -2.0 3.0
H -2.7 -0.9 2.1
H 0.7 1.2 -1.1
H -0.1 0.5 -2.6
H 1.1 -1.8 -2.1
H 2.2 -0.4 -2.3
H 1.8 -1.0 -0.7

Product (Å), at -40 kJ/mol:
C 1.6 2.9 -0.3
C 0.8 2.1 0.1
C -0.1 1.2 0.6
C 0.2 0.2 1.6
C -0.7 -0.7 2.1
O -2.3 -1.0 -1.0
C -1.2 -1.1 -1.6
C -0.1 -2.1 -1.3
H 1.8 3.9 0.2
H -1.1 1.2 0.2
H 1.2 0.2 2.0
H -0.4 -1.4 2.8
H -1.7 -0.7 1.7
H 2.2 2.7 -1.2
H -1.0 -0.4 -2.4
H 0.1 -2.7 -2.2
H 0.8 -1.5 -1.0
H -0.4 -2.7 -0.4

Changing bonds at start, saddle and product (Å; atoms numbered as listed): C3-O6 1.42, 1.83, 3.47; C7-H14 1.09, 1.33, 5.13; C1-H14 2.91, 1.34, 1.08


COP(=O)(CNC(C)=O)OC → C=C1NCP(O)(OC)(OC)O1

Reactant (Å):
C 1.2 0.0 0.4
P -0.2 -0.5 1.4
O -0.3 -2.0 1.4
O -1.4 0.4 1.1
C -2.1 0.1 -0.1
O 0.2 0.0 2.9
C 0.2 1.5 3.2
N 1.2 -0.7 -0.9
C 0.8 -0.1 -2.0
C 0.6 -1.1 -3.2
O 0.6 1.1 -2.1
H 1.2 1.1 0.1
H 2.2 -0.2 0.9
H -1.6 0.6 -1.0
H -2.2 -1.0 -0.3
H -3.1 0.5 -0.0
H 0.5 1.6 4.2
H -0.8 1.9 3.0
H 0.9 2.0 2.5
H 1.1 -1.7 -0.8
H -0.4 -1.3 -3.3
H 0.9 -0.6 -4.1
H 1.2 -2.0 -3.1

Transition state (Å), 224 kJ/mol above it:
C 1.5 0.4 0.1
P -0.2 -0.2 0.6
O -0.5 -1.6 0.1
O -1.3 0.8 0.6
C -2.2 1.2 -0.4
O -0.0 -0.5 2.2
C 0.1 0.6 3.1
N 1.9 -0.3 -1.1
C 0.8 -0.5 -1.9
C 0.6 -1.8 -2.5
O -0.2 0.3 -1.8
H 1.4 1.5 -0.1
H 2.2 0.2 0.9
H -1.7 1.9 -1.1
H -2.5 0.3 -1.0
H -3.1 1.7 0.1
H 0.3 0.2 4.0
H -0.8 1.2 3.1
H 0.9 1.3 2.8
H 2.5 -1.1 -1.0
H -0.2 -1.8 -0.9
H -0.2 -1.9 -3.2
H 1.4 -2.5 -2.5

Product (Å), at +144 kJ/mol:
C 1.4 -0.3 0.5
P -0.4 -0.5 0.7
O -1.0 -1.9 1.1
O -1.3 0.7 0.4
C -1.7 1.2 -0.9
O -0.3 -0.2 2.3
C -0.2 1.1 2.8
N 1.6 -0.1 -0.9
C 0.7 -0.8 -1.7
C 0.8 -1.2 -3.0
O -0.4 -1.1 -0.9
H 1.8 0.5 1.1
H 1.9 -1.2 0.9
H -0.8 1.4 -1.5
H -2.4 0.5 -1.3
H -2.2 2.1 -0.7
H 0.2 1.1 3.9
H -1.1 1.7 2.8
H 0.6 1.7 2.3
H 2.6 -0.2 -1.3
H -1.1 -2.4 0.3
H -0.0 -1.7 -3.5
H 1.7 -1.0 -3.5

Changing bonds at start, saddle and product (Å; atoms numbered as listed): C10-H21 1.09, 1.70, 3.99; P2-O11 3.97, 2.43, 1.78; O3-H21 4.73, 1.09, 0.96